Calculated reaction energies (electronic energies, gas phase; products apart; closed-shell steps only; machine-learned potential, ±0.03 eV)

Start: C=C=C1CO[C@]2(C)CO[C@H]12
* C=C=C1C=C(C)OC1.C=O, energy change +0.24 eV
* C=CC1=COCC(=C)OC1, energy change -0.57 eV
* C#CC1=CC(C)(CO)OC1, energy change -0.45 eV
* C=C=C(C=O)COC(=C)C, energy change -0.25 eV
* C=C=C(CO)C1OCC1=C, energy change +0.73 eV

Start: C=C=C(F)OC(Cl)PO
* C=C[C@]1(F)O[C@H](Cl)P1O, energy change -1.39 eV
* C=C[C@]1(F)OP[C@H](Cl)O1, energy change -1.71 eV
* C=C=C(F)O/C=P\O.Cl, energy change +0.61 eV
* C=C=C(F)O/C=P/O.Cl, energy change +0.80 eV
* CC#CF.O=C(Cl)PO, energy change +0.34 eV

Start: C/C=C1\[SiH2]C[C@H](PN)[Si@H]1C
* C/C=C1/[Si@H](C)[C@@H](P)C[Si@H]1N, energy change -0.66 eV
* C/C=C1\[SiH2]CC(=P)[SiH]1C.N, energy change +1.06 eV
* C/C=C1\[SiH2]C=C[SiH]1C.NP, energy change +1.21 eV
* C/C=C1\[SiH2]CC=[Si]1C.NP, energy change +2.08 eV